Loss of water: 15 computed examples (electronic energies, gas phase; products apart; closed-shell steps only; machine-learned potential, ±0.6 kcal/mol)

reaction energy in kcal/mol
C=C(N)C(O)(S)CO>>C=C(N)C(=S)CO.O  7.4
OC(S)(Cl)C=S>>O.S=CC(=S)Cl  11.2
CN[C@@]1(O)CCC[C@@H]1C>>C/N=C1/CCCC1C.O  10.2
OC1NC2=C(CCC2)CO1>>C1=NC2=C(CCC2)CO1.O  10.9
OC(O)N1CNCCO1>>O.O=CN1CNCCO1  3.5
CCC(N)(O)[SiH2]NC>>CCC(=N)[SiH2]NC.O  9.8
C=C(CC)B(O)C(N)O>>C=C(CC)B(O)C=N.O  10.3
CC[Si@@]1([C@@H](O)ON)N[C@H]1O>>CC[Si@]1([C@@H](O)ON)C=N1.O  14.1
CCC(CCN)NO>>CCC(=N)CCN.O  -28.9
C/C=C\N=C(/C)N(C)O>>C=N/C(C)=N/C=C\C.O  -17.0
C[Si@@H]1P[C@@H]2CC[C@@H](O)[C@@H]21>>C[Si@@H]1P[C@@H]2CCC=C21.O  14.1
N#CC(O)C(=N)O>>N#CC(O)C#N.O  16.7
CC(=S)C(N)C(C)(C)O>>C=C(C)C(N)C(C)=S.O  17.4
CC(CN)C1(O)CSC1>>CC(CN)C1=CSC1.O  15.6
C/C(O)=C\CP>>C=C=CCP.O  29.8